Calculated barriers (gas phase, electronic energies; relative to separate molecules; closed-shell steps only; machine-learned potential)

Reactions of CCON(CBr)COF

| product | barrier (kcal/mol) |
|---|---|
| CCON(C=O)CBr.F | 39.9 ± 2.1 |
| CCO.FOC/N=C\Br | 64.0 ± 0.7 |

Reactions of CP(C)C/N=C(/N)[S-]

| product | barrier (kcal/mol) |
|---|---|
| C=NC(N)[S-].C=PC | 64.8 ± 0.6 |

Reactions of O=C=C=NC1NO1

| product | barrier (kcal/mol) |
|---|---|
| N#CC(=O)NC=O | 14.6 ± 0.5 |
| N#CC(=O)OC=N | 16.1 ± 0.5 |
| NC(=O)N=C=C=O | 41.4 ± 2.1 |

Reactions of CC1(/C=C/O)CCC[SiH2]1

| product | barrier (kcal/mol) |
|---|---|
| CC1(CC=O)CCC[SiH2]1 | 61.5 ± 0.6 |
| C=CC[SiH2]/C(C)=C\CO | 63.3 ± 0.7 |
| CC1(CC=[OH+])CCC[SiH-]1 | 64.4 ± 2.1 |
| CCC/[SiH]=C(C)\C=C\O | 75.9 ± 2.1 |
| C#CC1(C)CCC[SiH2]1.O | 80.4 ± 0.6 |
| C[C@]12CCC[Si@H]1[C@H](O)C2 | 88.9 ± 0.7 |
| C[C@]12C[C@H](C[SiH2]1)[C@H](O)C2 | 111.6 ± 0.7 |

Reactions of CC1=C(OC#CF)OC1

| product | barrier (kcal/mol) |
|---|---|
| C=C(C)C(=O)OC#CF | 22.2 ± 0.6 |

Reactions of C=C(C)CSC.O=C1Cc2cc1no2

| product | barrier (kcal/mol) |
|---|---|
| C=C(CSC)C[C@H]1C2=NO[C@@H]1CC2=O | 2.0 ± 1.0 |

Reactions of C[C+](C)C(C)CCO

| product | barrier (kcal/mol) |
|---|---|
| CCC(CO)[C+](C)C | 70.3 ± 0.4 |

Reactions of C[C@](N)(CCl)[C@@H](O)Cl

| product | barrier (kcal/mol) |
|---|---|
| CC(N)(C=O)CCl.Cl | 39.6 ± 0.6 |
| C[C@@H](O)[C@@](N)(Cl)CCl | 60.2 ± 0.6 |
| [CH2-][C@]([NH3+])(CCl)[C@@H](O)Cl | 70.9 ± 0.6 |
| CC(N)CCl.O=CCl | 92.9 ± 0.6 |